Lowest calculated barriers found (gas phase, electronic energies; reactants and products apart; closed-shell steps only; machine-learned potential)

reaction, barrier, reaction energy (kJ/mol)
C=NC(Cl)(CO)NSC >> C=N/C(CO)=N\SC.Cl  97 ± 3  45 ± 3
C=NC(Cl)(CO)NSC >> CSN/C(CO)=N/CCl  135 ± 3  -20 ± 3
C=NC(Cl)(CO)NSC >> CS/N=C(\CO)NCCl  200 ± 3  -44 ± 3
C=NC(Cl)(CO)NSC >> C/N=C(\Cl)NSC.C=O  223 ± 3  57 ± 3
C=NC(Cl)(CO)NSC >> CSNC1(Cl)COCN1  256 ± 3  -24 ± 3
C=NC(Cl)(CO)NSC >> C=NC(=N)CO.CSCl  275 ± 9  50 ± 3
N/C(O)=C\N=O.OC#CC=S >> N[C@]1(O)C(O)=C=CS[C@@H]1N=O  129 ± 3  -81 ± 3
N/C(O)=C\N=O.OC#CC=S >> NC(O)(CN=O)C(O)=C=C=S  164 ± 3  -123 ± 3
CC(Cl)N(C)C.CC(O)=C=NN >> C.CC(Cl)N(C)C.NN=C=C=O  256 ± 4  62 ± 4
C=C(CC)[C@H]1[C@H](C)N[C@@H]1OC >> C/C=N\C(/C=C(\C)CC)OC  254 ± 9  -11 ± 3
C=C(CC)[C@H]1[C@H](C)N[C@@H]1OC >> C=C(/C=C/OC)CC.CC=N  264 ± 9  50 ± 3
C=C(CC)[C@H]1[C@H](C)N[C@@H]1OC >> C=C(CC)[C@H](C=O)[C@H](C)NC  292 ± 3  -57 ± 3
C=C(CC)[C@H]1[C@H](C)N[C@@H]1OC >> CC[C@@H]1CCO[C@H]2N[C@@H](C)[C@H]12  514 ± 3  -19 ± 3
N#CC(F)Cl >> FC=C=NCl  307 ± 9  213 ± 2
N#CC(F)Cl >> FC1N=C1Cl  307 ± 9  122 ± 1
N#CC(F)Cl >> FC1=NC1Cl  339 ± 2  141 ± 1
N#CC(F)Cl >> FC1(Cl)C=N1  362 ± 2  129 ± 1
N#CC(F)Cl >> FN=C=CCl  401 ± 9  283 ± 2
CC1C=C=CCC1(C)C >> C#C/C=C\C.C=C(C)C  190 ± 2  45 ± 2
CC1C=C=CCC1(C)C >> C#CC=C.CC=C(C)C  195 ± 2  57 ± 2
CC1C=C=CCC1(C)C >> CC1(C)C[C@H]2C=C[C@@H]1C2  347 ± 2  -183 ± 2
CC1C=C=CCC1(C)C >> C[C@H]1[C@H]2C=CC[C@]1(C)C2  370 ± 8  -152 ± 2